Addition, calculated barrier and reaction energy (electronic energies, gas phase; relative to separate molecules; closed-shell steps only; machine-learned potential, ±0.6 kcal/mol)

barrier, reaction energy in kcal/mol
BO.N#Cc1ccc(C=O)cc1 | N#CC1=C[C@@H](BO)[C@H](C=O)C=C1 | 40 | 3
C=CO.O=CCCl | O=CCC(O)CCl | 12 | -28
C=C(C)c1ccco1.CNC | C=C(C)C1(N(C)C)C=CCO1 | 55 | 0
C=P.c1ccc(-c2ccco2)cc1 | C=P[C@@H]1C=C[C@@H](c2ccccc2)O1 | 37 | -1
C=C/C=C\OC.c1ccoc1 | C/C=C/C(OC)c1ccoc1 | 77 | -21
O=CO.c1cc[nH]c1 | O=COC1CC=CN1 | 32 | 4
C=O.CC(=O)O | CC(=O)OCO | 7 | -17
CC(=O)OC=O.c1c[nH]cn1 | CC(=O)O[C@@H](O)[C@H]1C=NC=N1 | 42 | 0
C=CO.CSc1ccco1 | CSC1=CC(CC=O)CO1 | 35 | -15
C=CC(=C)C.COC(=O)C=O | C=CC(=C)CC(O)C(=O)OC | 22 | -21
FB(F)F.c1ccoc1 | F[B-](F)(F)C1=CC=[O+]C1 | 43 | 25
C=CO.[SiH3]c1ccco1 | O=CC[C@@H]1C=CO[C@H]1[SiH3] | 35 | -9
BO.Cc1ccc(C=O)cc1 | CC1=CC/C(=C\OBO)C=C1 | 20 | -24
C=C/C=C/OC.C=O | C=C=CC(CO)OC | 43 | -4
C=P.O=CS | O=CSCP | 43 | -26